Calculated reactions, lowest barriers found (gas phase, no zero-point energy; products apart, ions in contact; closed-shell steps only)

# CSCC[N+](C)(C)[O-]
→ C=CSC.CN(C)O: activation energy 25 ± 1 kcal/mol, ΔE = 5 ± 1 kcal/mol
→ C=[N+](C)CCSC.[OH-]: activation energy 44 ± 1 kcal/mol, ΔE = 20 ± 1 kcal/mol  (loss of hydroxide)
→ [CH2-][N+](C)(O)CCSC: activation energy 45 ± 1 kcal/mol, ΔE = 40 ± 1 kcal/mol  ([1,3] hydrogen shift)
→ CSCCN(C)CO: activation energy 46 ± 1 kcal/mol, ΔE = -44 ± 1 kcal/mol
→ CN(C)CCS(C)=O: activation energy 50 ± 1 kcal/mol, ΔE = -29 ± 1 kcal/mol  ([1,4] shift of a group)
→ C=C.C[N+](C)=O.C[S-]: activation energy 56 ± 2 kcal/mol, ΔE = 52 ± 2 kcal/mol
→ CO[N+](C)(C)CC[S-]: activation energy 77 ± 1 kcal/mol, ΔE = 28 ± 1 kcal/mol  ([1,5] shift of a group)

# CCON(C)BC(C)CNC
→ C=NBC(C)CNC.CCO: activation energy 67 ± 1 kcal/mol, ΔE = -10 ± 1 kcal/mol  (loss of ethanol)
→ C=C.CNCC(C)BN(C)O: activation energy 73 ± 1 kcal/mol, ΔE = 20 ± 1 kcal/mol  (loss of ethylene)
→ CCOBN(C)C(C)CNC: activation energy 86 ± 1 kcal/mol, ΔE = -65 ± 1 kcal/mol
→ C=NC.CCBN(C)OCC: activation energy 102 ± 1 kcal/mol, ΔE = 18 ± 1 kcal/mol

# C=NC(S)/C(F)=C(\N)C(=C)N
→ C=N/C=C(F)\C(N)=C(\N)CS: activation energy 45 ± 2 kcal/mol, ΔE = -6 ± 1 kcal/mol  ([1,5] shift of a group)
→ C=N/C(S)=C(F)\C(N)=C(/C)N: activation energy 63 ± 1 kcal/mol, ΔE = -8 ± 1 kcal/mol  ([1,5] hydrogen shift)